Lowest calculated barriers found (gas phase, electronic energies; products apart; from a machine-learned potential)

product, reaction energy, barrier (kcal/mol)

From C=C(N)C(C)OC
C/C=C(/C)N.C=O	12 ± 1	52 ± 1
C/C=C(\C)N.C=O	13 ± 1	55 ± 1
COC(C)C(C)=N	-3 ± 1	65 ± 1
CC[C@@]1(N)O[C@H]1C	-2 ± 1	80 ± 1
CO[C@@]1(N)C[C@@H]1C	10 ± 1	83 ± 2
C=C=N.C[CH-][OH+]C	119 ± 1	109 ± 1

* * *

From CC1=N[C@@](C)(F)[C@H](O)OC1
C/C(CO)=N/C(C)(F)C=O	14 ± 1	47 ± 1
CC1=COC(O)C(C)=N1.F	11 ± 1	56 ± 1
C[C@@]12CO[C@@H](O1)[C@](C)(F)N2	0 ± 1	59 ± 1
C=C1N=C(C)COC1O.F	16 ± 1	62 ± 1
C/C(COC=O)=N/C(C)F	1 ± 1	90 ± 1